Calculated reaction path (gas phase, electronic energies; ±0.6 kcal/mol)

C=NCC(N)(F)OC → C=NCC(=N)OC.F (loss of hydrogen fluoride)

17
reactant, positions in Å
C -2.715 -0.130 1.473
N -1.549 -0.601 1.319
C -0.484 0.353 1.088
C 0.257 0.002 -0.189
N 0.684 -1.349 -0.193
F -0.638 0.222 -1.261
O 1.275 0.914 -0.320
C 2.160 0.673 -1.403
H -2.931 0.940 1.440
H -3.539 -0.813 1.646
H -0.835 1.383 0.996
H 0.233 0.284 1.904
H -0.060 -1.923 0.182
H 0.889 -1.660 -1.132
H 2.720 -0.249 -1.248
H 1.616 0.630 -2.347
H 2.848 1.510 -1.425

17
transition state, 34.2 kcal/mol above the reactant
C -2.621 -0.297 1.612
N -1.400 -0.618 1.502
C -0.482 0.440 1.139
C 0.466 -0.026 0.080
N 0.453 -1.267 -0.369
F -0.408 0.258 -2.001
O 1.390 0.829 -0.181
C 2.266 0.566 -1.299
H -2.989 0.714 1.435
H -3.337 -1.061 1.891
H -0.972 1.326 0.723
H 0.098 0.736 2.013
H -0.336 -1.777 0.006
H 0.416 -1.189 -1.403
H 2.714 -0.418 -1.181
H 1.649 0.625 -2.192
H 3.021 1.341 -1.250

17
product, -4.0 kcal/mol relative to the reactant
C -2.604 -0.145 2.011
N -1.481 -0.574 1.615
C -0.457 0.416 1.355
C 0.280 0.090 0.082
N 0.129 -0.958 -0.619
F 1.202 -1.860 -2.838
O 1.139 1.061 -0.219
C 1.920 0.865 -1.405
H -2.821 0.918 2.146
H -3.392 -0.856 2.226
H -0.844 1.437 1.286
H 0.271 0.390 2.169
H -0.570 -1.549 -0.177
H 0.815 -1.535 -2.031
H 2.519 -0.037 -1.322
H 1.273 0.781 -2.275
H 2.552 1.742 -1.480

Bond lengths, start to saddle to product (Å; atoms in order): C4–F6 1.41, 2.28, 3.63; N5–H14 1.01, 1.04, 1.67; F6–H14 2.43, 1.77, 0.95